Easiest reactions found, calculated (gas phase, electronic energies; reactants and products apart; from a machine-learned potential)

{"reactant": "C=CBr.P", "reactions_kcal_mol": [{"product": "PCCBr", "barrier": 48.1, "reaction_energy": -27.2, "error": 0.3, "type": "addition"}]}

* * *

{"reactant": "C=CCC(C)=O.P", "reactions_kcal_mol": [{"product": "CC(=O)CC(C)P", "barrier": 45.8, "reaction_energy": -26.3, "error": 0.5, "type": "addition"}, {"product": "C=CCC(C)(O)P", "barrier": 46.6, "reaction_energy": -9.8, "error": 0.5, "type": "addition"}, {"product": "CC(=O)CCCP", "barrier": 47.2, "reaction_energy": -25.4, "error": 0.5, "type": "addition"}, {"product": "C=CCC(C)OP", "barrier": 62.7, "reaction_energy": -15.5, "error": 0.5, "type": "addition"}]}

* * *

{"reactant": "C=COC(F)(F)F.P", "reactions_kcal_mol": [{"product": "FC(F)(F)OCCP", "barrier": 50.9, "reaction_energy": -25.9, "error": 0.6, "type": "addition"}, {"product": "C=CP.OC(F)(F)F", "barrier": 85.4, "reaction_energy": -10.3, "error": 0.6}]}

* * *

{"reactant": "C=CB(O)O.P", "reactions_kcal_mol": [{"product": "CC(P)B(O)O", "barrier": 44.6, "reaction_energy": -23.4, "error": 0.4, "type": "addition"}, {"product": "OB(O)CCP", "barrier": 47.0, "reaction_energy": -24.1, "error": 0.4, "type": "addition"}, {"product": "C=CB(O)P.O", "barrier": 55.3, "reaction_energy": 28.0, "error": 0.4}]}

* * *

{"reactant": "C=CC(=C)C.P", "reactions_kcal_mol": [{"product": "CC(C)=CCP", "barrier": 34.5, "reaction_energy": -23.1, "error": 2.0, "type": "addition"}, {"product": "C/C=C(/C)CP", "barrier": 36.2, "reaction_energy": -22.9, "error": 0.4, "type": "addition"}, {"product": "C=C(C)CCP", "barrier": 50.1, "reaction_energy": -21.4, "error": 0.5, "type": "addition"}]}

* * *

{"reactant": "C=C.c1ccncc1", "reactions_kcal_mol": [{"product": "C1=C[C@H]2CC[C@@H]1C=N2", "barrier": 29.0, "reaction_energy": -6.5, "error": 0.6, "type": "[4+2] cycloaddition"}, {"product": "C1=CN2C=CC1CC2", "barrier": 43.7, "reaction_energy": 13.5, "error": 0.6, "type": "[4+2] cycloaddition"}, {"product": "C=CC1C=CCC=N1", "barrier": 57.3, "reaction_energy": 8.8, "error": 0.7, "type": "addition"}, {"product": "C=CC1C=CCN=C1", "barrier": 58.5, "reaction_energy": 9.1, "error": 0.7, "type": "addition"}, {"product": "C=CC1C=CNC=C1", "barrier": 69.0, "reaction_energy": 5.6, "error": 0.6, "type": "addition"}]}